[1,5] shift of a group: 6 computed examples (gas phase, no zero-point energy; closed-shell steps only; ±3 kJ/mol)

(barrier; kJ/mol)
ClC#COC1=C2CC21>>ClC1=C2CC=C2O[C]1  80
C=C1C=N[C@H](C)[C@@H]1C>>C/C=N/C=C1/CC1C  306
CN(CCCO)/N=C(/N)C=N>>C/N=N/C(N)=C\NCCCO  281
C=CC#CP(N)O>>NP=C=C=CCO  291
SC1=C=CSCN=N1>>C#C/C(S)=N\N1CS1  135
CC(O)C/C(CO)=N/C#CO>>C=C(CC(C)O)N=C=C(O)O  263